[1,3] hydrogen shift, calculated barrier and reaction energy (gas phase, no zero-point energy; closed-shell steps only; machine-learned potential, ±0.6 kcal/mol)

(barrier, reaction energy; kcal/mol)
COP(C)C(C)C(=O)S | COP(C)C(C)C(O)=S | 31 | +2
C=CCS/C=C/C(N)=O | C=CCS/C=C/C(=N)O | 48 | +11
CC(=O)/C(CO)=N\SN | C/C([O-])=C(\CO)N[S+]=N | 50 | +27
C=CCS/C=C/S(C)=O | C=CCS/C=C/[S+]([CH2-])O | 51 | +31
C/C(S)=C(\C)C=N | CC(=S)C(C)C=N | 54 | +1
CC#CC(=S)COC | CC#C/C(S)=C\OC | 55 | -1
CN/C(C)=C/C(=O)CF | C/N=C(\C)CC(=O)CF | 55 | +7
C=CC(S/C=C/S)C(N)=O | C=CC(SCC=S)C(N)=O | 57 | 0
CC=C=C(C#N)N=O | C=C/C=C(\C#N)N=O | 66 | -17
C=C(CO)CP | C/C(=C/O)CP | 75 | -5